Computed reactions, easiest found (electronic energies, gas phase; reactants and products apart; closed-shell steps only; ±3 kJ/mol)

**CC1(C)CP1N.NCC=S**
- CC1(C)CP1NSCCN: activation energy 190 kJ/mol   ΔE = -58 kJ/mol  (addition)
- C[C@]1(C[C@H](S)CN)CP1N: activation energy 218 kJ/mol   ΔE = -104 kJ/mol  (addition)

**C1=NCSN=N1.N=CSO**
- N[C@H](SO)[C@H]1N=CSN=N1: activation energy 130 kJ/mol   ΔE = -114 kJ/mol  (addition)
- OSC1NN2N=CN1CS2: activation energy 161 kJ/mol   ΔE = +41 kJ/mol  ([4+2] cycloaddition)

**CN/C=C(\C)N**
- CNCC(C)=N: activation energy 258 kJ/mol   ΔE = -18 kJ/mol  ([1,3] hydrogen shift)
- C=C(N)/C=N/C.[H][H]: activation energy 266 kJ/mol   ΔE = +93 kJ/mol  (loss of hydrogen)
- CN/[C-]=C(\C)[NH3+]: activation energy 275 kJ/mol   ΔE = +257 kJ/mol  ([1,3] hydrogen shift)
- C/N=C/C(C)N: activation energy 275 kJ/mol   ΔE = -17 kJ/mol  ([1,3] hydrogen shift)
- C=[NH+][CH-]C(C)N: activation energy 319 kJ/mol   ΔE = +120 kJ/mol  ([1,4] hydrogen shift)
- C.CNC=C=N: activation energy 441 kJ/mol   ΔE = +124 kJ/mol  (loss of methane)

**C=C(CBC)OC(C)=O**
- C=C=CBC.CC(=O)O: activation energy 180 kJ/mol   ΔE = +81 kJ/mol  (loss of acetic acid)
- C=C=O.CBCC(C)=O: activation energy 251 kJ/mol   ΔE = +90 kJ/mol  (loss of ketene)
- C=C(O)CBC.C=C=O: activation energy 302 kJ/mol   ΔE = +141 kJ/mol  (loss of ketene)
- C=C(O)OC(=C)CBC: activation energy 320 kJ/mol   ΔE = +105 kJ/mol  ([1,3] hydrogen shift)